Calculated reaction energies (gas phase, electronic energies; reactants and products apart; ±0.03 eV)

C=CC=C=CC.OC#CC1C=C1
  CC=C=CC(C)C(=C=O)C1C=C1   energy change -2.27 eV  (addition)
  CC=C=C=CC[C@H]1C[C@H]1C#CO   energy change -1.85 eV  (addition)

CCC#CC(=O)Br
  CCC(Br)=C=C=O   energy change 0.16 eV  ([1,3] shift of a group)
  Br.CC=C=C=C=O   energy change 1.31 eV  (loss of hydrogen bromide)
  CC=C=C=C(O)Br   energy change 1.06 eV  ([1,5] hydrogen shift)
  OC(Br)=C=C1CC1   energy change 1.59 eV

CC1(C)OC(O)=C=C(S)C1Cl
  CC(C)=CCl.O=C(O)C#CS   energy change 0.05 eV  (retro-[4+2] cycloaddition)
  CC(C)(O)C(Cl)C(S)=C=C=O   energy change -0.35 eV
  CC(C)=O.OC#C/C(S)=C/Cl   energy change 0.97 eV  (retro-[4+2] cycloaddition)
  CC(C)=O.OC#C/C(S)=C\Cl   energy change 1.04 eV  (retro-[4+2] cycloaddition)
  CC(C)(O)C(Cl)C(=S)C#CO   energy change 0.41 eV
  C=C(C)C(Cl)/C(S)=C\C(=O)O   energy change -1.71 eV
  CC(C)(CCl)OC(O)=C=C=S   energy change -0.38 eV

O=C(Cl)CC1(O)NCN1
  Cl.O=C1CC2(NCN2)O1   energy change 0.59 eV  (loss of hydrogen chloride)
  NCNC(=O)CC(=O)Cl   energy change -1.16 eV
  Cl.O=C=CC1(O)NCN1   energy change 1.24 eV  (loss of hydrogen chloride)
  O.O=C(Cl)CC1=NCN1   energy change 0.53 eV  (loss of water)
  C=N.N=C(O)CC(=O)Cl   energy change 0.20 eV  (retro-[2+2] cycloaddition)
  OC1(Cl)CC2(NCN2)O1   energy change 0.74 eV
  NC/N=C(/O)CC(=O)Cl   energy change -0.60 eV